Calculated relative energies of isomers, kcal/mol (gas phase, electronic energies; best shapes found; machine-learned potential)

CC/C=C(/C)C(=O)C#N < C[C@@H]1C[C@]1(C)C(=O)C#N < C=CC/C(C)=C(/O)C#N < C[C@@H]1[C@@H]2[NH+]=C=C([O-])[C@]12C < C/C=C(/C)CN=C=C=O
0.0, 3.8 ± 0.6, 6.0 ± 0.6, 41.5 ± 0.6, 47.5 ± 0.6

---

CC(C=S)CC=O < CC1C=COSC1 < C=C(C)/C=C\OS < CC/C=C\C=[O+]/[S-]
0.0, 7.3 ± 0.5, 27.4 ± 0.5, 43.6 ± 0.5

---

CC(CC[N+](=O)[O-])OS(=O)(=O)O < CC(CCON=O)OS(=O)(=O)O < C=[N+]([O-])OCC(C)OS(=O)(=O)O
0.0, 3.1 ± 0.8, 25.5 ± 0.8

---

C[C@H]1C[C@H](F)CP1 < C[C@@H]1PCC[C@H]1F < C/C=P/CCCF < C=CC(F)CCP < CC1C(F)C2C[PH2]12
0.0, 0.3 ± 0.5, 20.8 ± 0.5, 23.9 ± 0.5, 65.4 ± 0.5

---

CC1(C)CCCC(O)C1=O < C[C@@H]1CC(C)(C)C(=O)[C@@H]1O < CC1=C(O)[C@@H](O)C[C@@H](C)C1 < CC1CC(C)(C)C(O)=C1O < CC1(C)CCCO/C1=C\O < C=CCC(C)(C)C(O)C=O < C=CCC(C)(C)/C(O)=C/O < C=CCC(O)C(O)=C(C)C
0.0, 4.3 ± 0.4, 9.3 ± 0.4, 13.1 ± 0.4, 21.7 ± 0.4, 28.7 ± 0.4, 33.8 ± 0.4, 34.5 ± 0.4

---

FC1=CCCC1=C=C=S < FCCC=C=C=C=C=S < FC(=C=C=C=S)C1CC1 < FC(C#CC=S)=C1CC1
0.0, 35.0 ± 0.6, 39.0 ± 0.6, 42.5 ± 0.6